Isomers, calculated energies in eV (gas phase, electronic energies; best shapes found; ±0.03 eV)

C[C@H]1C=C(S)CC[C@@H]1C < CC[C@@H]1CC(S)=C[C@@H]1C < CC[C@H](C)[C@@H](C)C=C=S < C[C@@H]1[C@@H](C)CC[C@H]1[C]S
0.00, 0.23, 1.05, 2.37